Calculated reaction path (gas phase, electronic energies; ±0.03 eV)

C=C1N[C@@H](F)O[C@H]1F → C=C1N=COC1F.F (loss of hydrogen fluoride)

13
reactant, positions in Å
C -1.8 -0.1 0.8
C -0.6 0.0 0.4
N 0.5 -0.9 0.6
C 1.6 -0.6 -0.2
F 1.5 -1.3 -1.4
O 1.4 0.8 -0.5
C 0.1 1.1 -0.4
F -0.5 1.2 -1.7
H -2.5 0.7 0.5
H -2.2 -0.9 1.3
H 0.3 -1.9 0.7
H 2.5 -0.7 0.2
H -0.0 2.1 0.0

13
transition state, 1.83 eV above the reactant
C -1.8 -0.0 0.8
C -0.6 0.1 0.4
N 0.5 -0.8 0.6
C 1.5 -0.3 -0.0
F 1.3 -2.2 -0.9
O 1.4 0.9 -0.5
C 0.0 1.2 -0.4
F -0.5 1.3 -1.7
H -2.6 0.8 0.5
H -2.2 -0.9 1.3
H 0.5 -1.8 0.3
H 2.5 -0.8 -0.0
H -0.0 2.2 0.0

13
product, -0.04 eV relative to the reactant
C -1.7 -0.0 0.5
C -0.5 0.2 0.1
N 0.6 -0.8 0.1
C 1.6 -0.1 -0.2
F 0.2 -3.2 0.9
O 1.5 1.2 -0.5
C 0.1 1.5 -0.5
F -0.3 1.7 -1.7
H -2.4 0.8 0.5
H -2.0 -1.0 0.9
H 0.4 -2.4 0.6
H 2.6 -0.5 -0.3
H -0.0 2.4 0.1

Changing bonds at start, saddle and product (Å; atoms numbered as listed): N3-H11 1.01, 1.06, 1.73; C4-F5 1.38, 2.12, 3.66; F5-H11 2.52, 1.58, 0.94


CCCC1(O)OCC1(N)N → CCCC(=O)C(N)(N)CO

24
reactant, positions in Å
C 0.5 -3.3 -0.2
C 0.5 -2.1 0.6
C 0.2 -0.8 -0.3
C 0.1 0.4 0.4
O 1.2 0.8 1.1
O -1.1 0.4 1.3
C -1.4 1.8 0.9
C -0.5 1.7 -0.2
N -1.2 1.4 -1.5
N 0.4 2.9 -0.4
H 1.4 -3.3 -1.0
H -0.4 -3.5 -0.8
H 0.7 -4.2 0.4
H -0.3 -2.1 1.3
H 1.4 -1.9 1.1
H -0.7 -1.0 -0.9
H 1.1 -0.7 -1.0
H 1.4 0.1 1.8
H -1.2 2.5 1.7
H -2.5 1.8 0.7
H -0.5 1.2 -2.2
H -1.6 2.3 -1.8
H 1.0 2.8 -1.1
H 1.0 3.0 0.5

24
transition state, 1.62 eV above the reactant
C 0.6 -3.4 -0.4
C 0.6 -2.1 0.4
C 0.3 -0.9 -0.4
C 0.3 0.4 0.4
O 1.2 0.6 1.2
O -0.9 0.4 1.6
C -1.3 1.8 1.0
C -0.4 1.7 -0.2
N -1.2 1.5 -1.4
N 0.5 2.9 -0.3
H 1.4 -3.3 -1.2
H -0.3 -3.5 -0.9
H 0.8 -4.2 0.2
H -0.2 -2.2 1.2
H 1.5 -1.9 0.9
H -0.7 -1.0 -0.9
H 1.0 -0.7 -1.2
H 0.2 0.6 2.0
H -1.1 2.5 1.8
H -2.4 1.7 0.8
H -0.6 1.2 -2.1
H -1.6 2.3 -1.7
H 1.0 2.8 -1.1
H 1.1 2.8 0.5

24
product, -0.42 eV relative to the reactant
C 1.0 -3.3 -0.4
C 1.1 -2.0 0.3
C 0.3 -0.9 -0.3
C 0.4 0.4 0.3
O 1.2 0.6 1.3
O -2.1 0.6 1.4
C -1.5 1.8 1.0
C -0.5 1.6 -0.1
N -1.1 1.3 -1.4
N 0.3 2.9 -0.2
H 1.3 -3.3 -1.4
H -0.0 -3.7 -0.4
H 1.6 -4.1 0.1
H 0.9 -2.1 1.4
H 2.2 -1.7 0.3
H -0.8 -1.2 -0.3
H 0.6 -0.8 -1.4
H -1.6 0.2 2.1
H -1.0 2.3 1.8
H -2.3 2.4 0.6
H -0.5 1.2 -2.1
H -1.7 2.0 -1.6
H 0.9 2.8 -1.0
H 0.9 2.9 0.6

Bond lengths, start to saddle to product (Å; atoms in order): C4-O6 1.43, 1.68, 2.77; O5-H18 0.96, 1.28, 2.99; O6-H18 2.53, 1.20, 0.96